Computed reactions, easiest found (electronic energies, gas phase; machine-learned potential, ±0.02 eV)

{
 "reactant": "C=N/C=C(\\C)CCC",
 "reactions_ev": [
  {
   "product": "C=C(/C=N\\C)CCC",
   "barrier": 1.85,
   "reaction_energy": 0.24,
   "type": "[1,5] hydrogen shift"
  },
  {
   "product": "CCCC1(C)C=NC1",
   "barrier": 2.0,
   "reaction_energy": 0.34,
   "type": "ring closure (ring of 4)"
  },
  {
   "product": "C/N=C/[C@]1(C)C[C@@H]1C",
   "barrier": 3.91,
   "reaction_energy": 0.25
  }
 ]
}